Calculated reaction path (gas phase, electronic energies; from a machine-learned potential, ±0.03 eV)

OC1=N[C@H]2C[C@@H]12 → OC1=CCC=N1 (ring opening)

11
reactant, positions in Å
O 2.07 -0.63 0.98
C 1.04 -0.33 0.19
N 0.58 -0.98 -0.82
C -0.47 0.10 -0.95
C -1.32 0.11 0.27
C 0.06 0.78 0.30
H 2.47 -1.44 0.64
H -0.70 0.55 -1.90
H -1.46 -0.82 0.81
H -2.15 0.80 0.28
H 0.22 1.82 0.52

11
transition state, 1.32 eV above the reactant
O 2.17 -0.50 0.73
C 0.96 -0.34 0.20
N 0.47 -1.04 -0.77
C -0.78 -0.34 -1.03
C -1.32 0.23 0.26
C 0.03 0.67 0.72
H 2.60 -1.21 0.23
H -0.78 0.27 -1.92
H -1.76 -0.54 0.90
H -2.03 1.05 0.12
H 0.32 1.67 1.03

11
product, -1.67 eV relative to the reactant
O 2.30 -0.33 0.59
C 1.00 -0.15 0.28
N 0.52 -0.80 -0.89
C -0.73 -0.48 -0.97
C -1.19 0.42 0.13
C 0.07 0.57 0.92
H 2.66 -0.91 -0.08
H -1.34 -0.84 -1.78
H -2.00 -0.05 0.69
H -1.58 1.36 -0.27
H 0.20 1.14 1.82

Changing bonds at start, saddle and product (Å; atoms numbered as listed): C4–C6 1.52, 2.18, 2.31


C[C@@]1(C#CN)CN[C@]1(C)F → CC1=NCC1(C)C#CN.F (loss of hydrogen fluoride)

21
reactant, positions in Å
C 0.74 -0.70 1.48
C 0.02 0.17 0.46
C -1.36 -0.24 0.29
C -2.50 -0.61 0.17
N -3.81 -0.97 0.06
C 0.30 1.68 0.70
N 1.41 1.57 -0.26
C 0.84 0.39 -0.85
C 1.77 -0.65 -1.39
F -0.04 0.73 -1.88
H 0.23 -0.64 2.44
H 0.74 -1.74 1.16
H 1.77 -0.36 1.60
H -4.23 -0.69 -0.81
H -3.98 -1.95 0.24
H 0.60 1.96 1.71
H -0.53 2.31 0.37
H 1.56 2.34 -0.90
H 2.48 -0.97 -0.63
H 2.32 -0.24 -2.23
H 1.20 -1.52 -1.74

21
transition state, 1.86 eV above the reactant
C 0.80 -0.65 1.84
C 0.13 0.12 0.70
C -1.21 -0.36 0.42
C -2.31 -0.76 0.14
N -3.59 -1.12 -0.14
C 0.30 1.67 0.77
N 1.30 1.52 -0.30
C 1.02 0.28 -0.53
C 1.51 -0.66 -1.54
F 0.04 1.45 -2.28
H 0.20 -0.55 2.74
H 0.86 -1.71 1.59
H 1.80 -0.26 2.03
H -3.91 -0.78 -1.04
H -3.78 -2.10 -0.03
H 0.69 2.09 1.70
H -0.57 2.20 0.40
H 1.38 2.12 -1.13
H 2.18 -1.38 -1.06
H 2.02 -0.12 -2.34
H 0.66 -1.19 -1.96

21
product, 0.01 eV relative to the reactant
C 0.74 -0.65 1.82
C -0.01 0.05 0.69
C -1.34 -0.50 0.49
C -2.44 -0.97 0.30
N -3.70 -1.44 0.15
C 0.09 1.61 0.70
N 0.92 1.52 -0.54
C 0.82 0.24 -0.58
C 1.36 -0.71 -1.57
F 2.22 2.95 -2.32
H 0.19 -0.54 2.75
H 0.84 -1.71 1.60
H 1.73 -0.22 1.93
H -4.14 -1.16 -0.72
H -3.79 -2.43 0.30
H 0.63 2.04 1.54
H -0.84 2.13 0.53
H 1.73 2.49 -1.64
H 2.05 -1.41 -1.08
H 1.89 -0.17 -2.35
H 0.55 -1.29 -2.01

Changing bonds at start, saddle and product (Å; atoms numbered as listed): N7–H18 1.01, 1.03, 1.67; C8–F10 1.40, 2.32, 3.51; F10–H18 2.48, 1.89, 0.95